Calculated reaction energies (gas phase, electronic energies; products apart; ±2 kJ/mol)

Start: SCC1=CCN=C1Cl
  SCC1=C(Cl)N=CC1   ΔE 14 kJ/mol
  SCc1cc[nH]c1Cl   ΔE -40 kJ/mol
  C1=C2CSC2=NC1.Cl   ΔE 118 kJ/mol
  ClC1=C2CSC2CN1   ΔE 95 kJ/mol